Isomers by computed energy, kJ/mol (gas phase, electronic energies; best shapes found; machine-learned potential, ±4 kJ/mol)

isomer,energy
CC(=O)OCC(=O)OC(=O)CS(C)=O,0
CC(=O)OCC(=O)O/C(O)=C/S(C)=O,42
CC(=O)OCC(=O)O/C([O-])=C/[S+](C)O,50
CC(=O)O/C=C(/O)OC(=O)CS(C)=O,81
[CH2-][S+]1CC(O)(OC(=O)COC(C)=O)O1,116
[CH2-][S+](O)CC(=O)OC(=O)COC(C)=O,122

isomer,energy
O=CC(F)C/C=C\F,0
O=CC(F)C/C=C/F,1
C=CC(F)O/C=C\F,63